Computed reactant, transition state and product (gas phase, no zero-point energy; ±0.6 kcal/mol)

C=Cc1ccco1.[Br-] → [O-]/C=C\C=C=CCBr

14
reactant, positions in Å
C 0.5 1.4 1.5
C 1.1 0.5 0.7
C 0.4 -0.3 -0.3
C -0.9 -0.5 -0.6
C -0.9 -1.5 -1.6
C 0.3 -1.8 -1.8
O 1.2 -1.1 -1.0
H -0.6 1.5 1.6
H 1.0 2.0 2.2
H 2.2 0.4 0.7
H -1.8 0.1 -0.2
H -1.8 -1.9 -2.1
H 0.8 -2.5 -2.5
Br -1.1 3.5 3.9

14
transition state, 52.1 kcal/mol above the reactant
C 0.7 0.9 2.1
C 0.9 1.1 0.7
C 0.1 0.4 -0.2
C -0.9 0.1 -1.0
C -1.0 -1.1 -1.7
C 0.0 -1.9 -1.5
O 0.9 -1.5 -0.7
H 0.2 0.0 2.4
H 1.6 1.1 2.7
H 1.6 1.8 0.3
H -1.7 0.9 -1.1
H -1.9 -1.4 -2.4
H 0.1 -2.9 -1.9
Br -0.5 2.4 3.1

14
product, 46.9 kcal/mol relative to the reactant
C 0.5 1.0 2.1
C 0.6 1.4 0.7
C -0.1 0.7 -0.2
C -0.9 0.1 -1.1
C -0.8 -1.2 -1.7
C 0.3 -2.1 -1.4
O 1.3 -1.8 -0.6
H -0.2 0.3 2.3
H 1.5 0.8 2.6
H 1.3 2.1 0.4
H -1.8 0.6 -1.3
H -1.5 -1.5 -2.4
H 0.3 -3.0 -1.9
Br -0.1 2.6 3.2

Changing bonds at start, saddle and product (Å; atoms numbered as listed): C3–O7 1.37, 2.14, 2.93; C1–Br14 3.56, 2.21, 2.01